Calculated reaction energies (gas phase, electronic energies; ±0.8 kcal/mol)

From C=C=C1CCOC(=C=CC)S1
1. C/C=C1\CC#CCCOC1=S; ΔE = -14.5 kcal/mol  ([3,3] sigmatropic shift)
2. C=C1C(C)[C-]2[S+]3C14CCOC234; ΔE = 12.7 kcal/mol
3. C=C=C(C=C)SC(=O)/C=C\C; ΔE = -26.0 kcal/mol
4. C=C=C(S)CCOC#CC=C; ΔE = 23.9 kcal/mol
5. C=C1/C(=C/C)[C@]23OCC[C@@]12S3; ΔE = -16.5 kcal/mol
6. C=C1/C(=C\C)[C@]23OCC[C@@]12S3; ΔE = -15.7 kcal/mol
7. C=C=CCCOC(=S)C#CC; ΔE = -0.8 kcal/mol
8. C#CC(=S)CCOC=C=CC; ΔE = 15.4 kcal/mol